Addition, calculated (electronic energies, gas phase; relative to separate molecules; closed-shell steps only; ±4 kJ/mol)

barrier, reaction energy in kJ/mol
C/N=C(\C)NS.CO/C(N)=C/N → CN[C@@](C)(NS)[C@H](N)C(=N)OC: 88, -85
C=C1CCNN1.C=CC(F)N=C → C=N[C@@H](F)[C@@H](C)CC1=NNCC1: 98, -176
CC1(C=S)CO1.S=C1C=CPC1 → C[C@@]1([C@H](S)[C@@H]2C=PCC2=S)CO1: 110, -78
FNC1C=N1.O=C1CC=C1Cl → O[C@@]1(N(F)[C@H]2C=N2)CC=C1Cl: 128, -46
C/C(Cl)=C(\C)Cl.C=N/N=C(\N)Cl → C=NN(C(=N)Cl)[C@@](C)(Cl)[C@@H](C)Cl: 206, -28
C=C(O)[C-]1C2O[S+]12.NOC(=O)SN → NOC(OC/C([O-])=C1\C2O[S+]12)SN: 279, 19